Computed activation energies (gas phase, electronic energies; closed-shell steps only)

reaction, barrier (kcal/mol)
O=C(O)CC(F)COc1ccccc1 -> C=C(F)CC(=O)O.O=C1C=CC=CC1 | 64.3 ± 1.0
S/C=C/C(S)(Cl)C#CCCl -> Cl.S=C(C#CCCl)/C=C/S | 29.8 ± 0.7
S/C=C/C(S)(Cl)C#CCCl -> Cl.S=C/C=C(/S)C#CCCl | 33.4 ± 0.7
S/C=C/C(S)(Cl)C#CCCl -> S=C[C@H]1/C(=C/CCl)[C@]1(S)Cl | 42.2 ± 0.7
S/C=C/C(S)(Cl)C#CCCl -> S=C[C@H]1/C(=C/CCl)[C@@]1(S)Cl | 42.2 ± 0.7
S/C=C/C(S)(Cl)C#CCCl -> S.S=C/C=C(/Cl)C#CCCl | 52.3 ± 2.1
S/C=C/C(S)(Cl)C#CCCl -> SC[C@H]1C(=C=CCl)[C@@]1(S)Cl | 57.9 ± 0.7
CC(=O)C/C=N/OC(=O)CC1CCC1 -> CC(=O)CC#N.O=C(O)CC1CCC1 | 37.2 ± 1.0
CC(=O)C/C=N/OC(=O)CC1CCC1 -> C/C(O)=C\C=N\OC(=O)CC1CCC1 | 64.5 ± 1.0
CC/C(O)=C(C)/C(C)=N/O -> CCC(=O)/C(C)=C(/C)NO | 9.9 ± 0.7
CC/C(O)=C(C)/C(C)=N/O -> C.CC/C(O)=C(\C)C#[N+][O-] | 77.3 ± 0.7
CC#CC(CS)NC#N -> CC(=C=CCS)N=C=N | 37.2 ± 0.6
CC#CC(CS)NC#N -> C=S.CC=C=CNC#N | 46.8 ± 0.6
CC#CC(CS)NC#N -> CC#CC(CS)N=C=N | 62.7 ± 0.6
CC#CC(CS)NC#N -> C/C=C1\C(CS)N1C#N | 72.0 ± 0.6
CC#CC(CS)NC#N -> C=C=C=CCS.N#CN | 74.9 ± 0.6
C=NC(CS)OC -> COC1CSCN1 | 38.8 ± 0.5
C=NC(CS)OC -> C/N=C/CS.C=O | 44.9 ± 0.5
C=NC(CS)OC -> C/N=C/OC.C=S | 46.1 ± 0.5
C=NC(CS)OC -> C=N/C=[O+]/C.C[S-] | 85.2 ± 0.5
C=NC(CS)OC -> SCC1NCCO1 | 88.6 ± 0.5
CC(=O)O/N=C/C(F)F -> CC(=O)O.N#CC(F)F | 39.0 ± 0.6
CC(=O)O/N=C/C(F)F -> C=C=O.[O-]/[NH+]=C/C(F)F | 56.9 ± 0.6
CC(=O)O/N=C/C(F)F -> C=C=O.O/N=C/C(F)F | 68.9 ± 0.6
CC(=O)O/N=C/C(F)F -> C=C(O)O/N=C/C(F)F | 74.6 ± 0.6
CC(=O)O/N=C/C(F)F -> C=C=O.O=NCC(F)F | 75.4 ± 0.7
CC(=O)O/N=C/C(F)F -> CC(=O)ONC=C(F)F | 81.3 ± 0.6
CN(C)CC(=O)O/N=C/CN -> CN(C)CC(=O)O.N#CCN | 36.4 ± 0.8
CN(C)CC(=O)O/N=C/CN -> CN(C)CC(=O)ON/C=C/N | 66.8 ± 0.8
CN(C)CC(=O)O/N=C/CN -> CN(C)/C=C(/O)O/N=C/CN | 72.1 ± 0.8